Easiest reactions found, calculated (electronic energies, gas phase; products apart; closed-shell steps only)

Start: C[Si](C)(C)[C@H]1C[C@@H]1/C=C\C(N)=O
1. C=C[C@H]1C[C@@H]1[Si](C)(C)C.N=C=O; activation energy 307 ± 4 kJ/mol; energy change +85 ± 4 kJ/mol

Start: N=C(NO)C(F)/C(N)=C/N
1. N=C1NO[C@](N)(CN)[C@H]1F; activation energy 174 ± 3 kJ/mol; energy change -14 ± 3 kJ/mol
2. N[C@H]1[C@@H](F)C(NO)=N[C@H]1N; activation energy 301 ± 3 kJ/mol; energy change -36 ± 3 kJ/mol
3. N/C=C(\N)CF.N=C=NO; activation energy 413 ± 3 kJ/mol; energy change +129 ± 3 kJ/mol

Start: COC[C@@H]1[C@@H](C)[C@H](CS)[C@H]1C
1. C=C[C@H](COC)[C@@H](C)CCS; activation energy 297 ± 9 kJ/mol; energy change +20 ± 3 kJ/mol
2. C=C1[C@H](C)[C@@H](CS)[C@@H]1C.CO; activation energy 310 ± 3 kJ/mol; energy change +73 ± 3 kJ/mol
3. C=C[C@H](CS)[C@@H](C)CCOC; activation energy 313 ± 9 kJ/mol; energy change +19 ± 3 kJ/mol
4. C=O.C[C@H]1[C@H](C)[C@@H](CS)[C@@H]1C; activation energy 369 ± 9 kJ/mol; energy change +38 ± 3 kJ/mol

Start: CC/C=C\[C@H]1C[C@@H]1Cl
1. C/C=C\C=C/CCCl; activation energy 226 ± 9 kJ/mol; energy change -50 ± 2 kJ/mol

Start: C[C@H]1OC(=O)[C@H](F)P[C@@H]1F
1. C[C@H]1OC(=O)C=P[C@@H]1F.F; activation energy 215 ± 3 kJ/mol; energy change +3 ± 3 kJ/mol
2. C[C@@H]1C=P[C@@H](F)C(=O)O1.F; activation energy 219 ± 3 kJ/mol; energy change +28 ± 3 kJ/mol
3. C[C@H]1O[C@]2(O)[C@H](F)P2[C@@H]1F; activation energy 249 ± 3 kJ/mol; energy change +89 ± 3 kJ/mol
4. C/C=C(\F)PC(F)C(=O)O; activation energy 266 ± 3 kJ/mol; energy change +1 ± 3 kJ/mol
5. CC1=CPC(F)C(=O)O1.F; activation energy 274 ± 3 kJ/mol; energy change +7 ± 3 kJ/mol
6. C=C[C@@H](F)P[C@@H](F)C(=O)O; activation energy 276 ± 3 kJ/mol; energy change +24 ± 3 kJ/mol
7. C[C@@H](OC=O)[C@@H](F)/P=C/F; activation energy 327 ± 9 kJ/mol; energy change +61 ± 3 kJ/mol

Start: CC(C)C1=C(F)CO1
1. C=C(F)C(=O)C(C)C; activation energy 119 ± 2 kJ/mol; energy change -138 ± 2 kJ/mol
2. CC(C)C1=[O+][CH-]C1F; activation energy 288 ± 2 kJ/mol; energy change +196 ± 9 kJ/mol
3. C=O.CC(C)C#CF; activation energy 316 ± 2 kJ/mol; energy change +137 ± 2 kJ/mol
4. CC(C)=C=C(F)CO; activation energy 316 ± 3 kJ/mol; energy change -20 ± 2 kJ/mol